Loss of hydrogen: 6 computed examples (gas phase, electronic energies; products apart; closed-shell steps only; machine-learned potential, ±0.02 eV)

(reaction energy; eV)
CSSNC=S | CSSN=C=S.[H][H] | 1.18
CC(C)(S)CO | CC(C)(S)C=O.[H][H] | 1.03
[BH3-][O+]1CC1CO | BOC/C=C\O.[H][H] | -1.17
C[BH2-]/[NH+]=C/Cc1cccs1 | CBN=CCc1cccs1.[H][H] | 0.32
C=CN(CC)CN=C | C=CN(C#[N+][CH2-])CC.[H][H] | 2.22
CC(C)(C)C(N)O | CC(C)(C)C(=N)O.[H][H] | 0.82